[1,5] hydrogen shift, calculated (gas phase, electronic energies; closed-shell steps only; from a machine-learned potential)

(barrier, reaction energy; kcal/mol)
- C#CC1=CCC1=O → C#CC1=C(O)C=C1: 93.7 ± 0.3, +44.0 ± 0.3
- Cc1cccn1CS → CC1=CCC=[N+]1C[S-]: 53.9 ± 0.6, +34.8 ± 0.6
- C#CC1=CCC1=O → C=C=C1C=CC1=O: 82.4 ± 0.3, +1.6 ± 0.3
- CC#CC(=O)C(C)CCC → C=C=C=C(O)C(C)CCC: 62.1 ± 0.4, +18.2 ± 0.4
- CC(C)=CC1=C(C)CCC1 → C=C(C)/C=C1/CCCC1C: 42.2 ± 0.4, +6.1 ± 0.4
- Cc1cccc(CO)c1 → CC1=C/C(=C\O)C=CC1: 91.5 ± 0.4, +21.4 ± 0.4
- C=C=CC(N)=C=N → C#C/C=C(/N)C=N: 42.3 ± 0.6, -19.2 ± 0.5
- Cc1cccc(Br)c1 → C=C1C=CCC(Br)=C1: 99.1 ± 0.6, +26.4 ± 0.6
- NCCc1cccc(Cl)c1 → NC/C=C1\C=CCC(Cl)=C1: 99.1 ± 0.7, +26.7 ± 0.7
- CC1=C(N=C=O)C(CCl)O1 → C=C1OC(CCl)/C1=N/C=O: 53.5 ± 0.7, +15.1 ± 0.7